Isomers, calculated energies in kcal/mol (gas phase, no zero-point energy; best shapes found; ±0.6 kcal/mol)

CC[C@@]1(C)SC[C@H]1C < C=C(CC)C(C)CS < CC[C@]1(C)[C@H](C)[C@@H]1S
0.0, 5.3, 11.0

C=C1OC(N)(F)NC1(C)C < C=C(O)C(C)(C)NC(=N)F < C=C(O)C(C)(C)/N=C(/N)F < CC(C)=C(O)CNC(=N)F
0.0, 7.0, 10.3, 10.4

C[C@@H](O)C[C@]1(O)NCPN1 < C[C@@H]1C[C@@](O)(NP)NCO1 < C=N[C@@](O)(C[C@@H](C)O)NP
0.0, 7.2, 19.0

F/C=C1/[C@@H]2O[SiH2][C@@H](Cl)[C@]12Br < O=CC(Br)(C#CF)C[SiH2]Cl < FC1=C2[SiH2][C@@H](Cl)[C@@]2(Br)CO1 < O=C[C@@]1(Br)/C(=C/F)[SiH2][C@H]1Cl < O=CC(F)=C=C(Br)C([SiH3])Cl < O=C[C@@](Br)(C#CF)[C@@H]([SiH3])Cl
0.0, 4.4, 5.9, 8.9, 29.5, 47.6

C/C(N)=C(\C)C(N)=O < CC(=N)C(C)C(N)=O < CC(=N)/C(C)=C(/N)O < C/C(N)=C(\C)C(=N)O
0.0, 3.2, 11.4, 15.0

CS[C@@H]1COC[C@@H]1C < C=C(C)C(CO)SC < CSC1COC1(C)C
0.0, 4.5, 11.0

BO/C(CN)=P\C < BO/C(CN)=P/C < BOC1(PC)CN1
0.0, 1.9, 11.2

CCCSC(=O)F < O=C(F)CCCS < OC1(F)CCCS1 < C=CCC(O)(F)S < O/C(F)=C\CCS
0.0, 0.8, 3.6, 21.7, 22.7

O=c1oscc1O < O=C(O)C(=O)C=S < O=C1CSOC1=O < O=c1o[sH+][c-]c1O
0.0, 2.6, 9.3, 60.2

CCC(=O)OC(F)Br < C/C=C(/O)OC(F)Br < C/C=C(\O)OC(F)Br
0.0, 25.2, 25.7